Calculated barriers for different R in [R]C(N)(O)CCO (loss of ammonia) (electronic energies, gas phase; products apart; lowest routes found; machine-learned potential, ±0.6 kcal/mol)

R = methylsulfinyl: CS(=O)C(N)(O)CCO → CS(=O)C(=O)CCO.N

| R | barrier relative to R = H (kcal/mol) | reaction energy (kcal/mol) |
|---|---|---|
| 4-chlorophenyl | -3 | 4 |
| carbamoyl | -2 | 10 |
| H | 0 | 11 |
| 4-methoxyphenyl | 1 | 5 |
| methylsulfinyl | 4 | 12 |
(R = H: 40 kcal/mol)